Computed activation energies (gas phase, electronic energies; relative to separate molecules; machine-learned potential, ±0.6 kcal/mol)

Reactions of C#CC#N.NN

| product | barrier (kcal/mol) | kind |
|---|---|---|
| N#C/[C-]=C\[NH2+]N | 18 | addition |

Reactions of C#CP(C)C.[N-]=[N+]=N

| product | barrier (kcal/mol) | kind |
|---|---|---|
| CP(C)c1c[nH]nn1 | 19 | [3+2] cycloaddition |
| CP(C)c1cnn[nH]1 | 20 | [3+2] cycloaddition |
| C#CP(C)(C)=NN=N | 22 | addition |
| CP(C)/C=C/N=[N+]=[N-] | 23 | addition |
| C=C(N=[N+]=[N-])P(C)C | 24 | addition |